Calculated reaction energies (electronic energies, gas phase; products apart; closed-shell steps only; machine-learned potential)

C=C=c1c(N)nn(Cl)c1=C=S

| product | reaction energy (eV) |
|---|---|
| C=C=C1C(=C=S)N=NC1(N)Cl | -0.79 ± 0.03 |
| C=C1C(=S)C2=C1C(N)=NN2Cl | -0.32 ± 0.03 |
| C=C=c1c(=N)[nH]n(Cl)c1=C=S | 0.22 ± 0.03 |
| CC#CC(=C=S)N(Cl)N=C=N | 1.25 ± 0.03 |

* * *

CCC#C/N=C(/Cl)CNC

| product | reaction energy (eV) |
|---|---|
| CCC=C=N/C(Cl)=C/NC | -0.51 ± 0.03 |
| CCC#CNC1(Cl)CN1C | 0.79 ± 0.03 |

* * *

CC(OCF)OC(O)O

| product | reaction energy (eV) |
|---|---|
| CC(O)OCF.O=CO | -0.05 ± 0.03 |
| CC(OC=O)OCF.O | -0.05 ± 0.03 |
| C=COCF.OC(O)O | 0.95 ± 0.03 |
| CCOCF.O=C(O)O | -0.46 ± 0.03 |
| CC=O.OC(O)OCF | 0.51 ± 0.03 |

* * *

NNC(O)=C=CC=C=S

| product | reaction energy (eV) |
|---|---|
| NNC(=O)/C=C/C=C=S | -1.83 ± 0.03 |
| NNC([O-])=C=CCC#[S+] | 1.10 ± 0.09 |
| N/N=C(O)/C=C\C=C=S | -1.48 ± 0.03 |
| N.N=C(O)C#CC=C=S | -0.84 ± 0.03 |

* * *

C#CC(C)(Cl)N1CN1

| product | reaction energy (eV) |
|---|---|
| C#CC(C)(Cl)/N=[NH+]/[CH2-] | 0.05 ± 0.02 |
| C1=NN1.C=C=C(C)Cl | 1.31 ± 0.02 |

* * *

CC1=C(O)c2nocc2CO1

| product | reaction energy (eV) |
|---|---|
| CC1OCc2conc2C1=O | -0.14 ± 0.03 |
| C=C1OCC2=CONC2=C1O | 1.28 ± 0.03 |

* * *

C=CCC/[O+]=C(\O)CBr

| product | reaction energy (eV) |
|---|---|
| C=CCC(O)(CBr)[O+]=C | 0.88 ± 0.03 |
| BrCC1=[O+]CCCCO1 | -0.37 ± 0.03 |
| C=C[C@@H]1C[O+]1[C@H](O)CBr | 1.39 ± 0.03 |
| C=CCCO/C([OH2+])=C/Br | 2.02 ± 0.03 |

* * *

CC(/C=C/P)=C(\N)Cl

| product | reaction energy (eV) |
|---|---|
| CC1=C[C@@H](P)[C@@]1(N)Cl | 0.30 ± 0.03 |
| CC(=C=N)/C=C/P.Cl | 1.01 ± 0.02 |
| C/C(=C/CP)C(=N)Cl | -0.19 ± 0.02 |
| C=C(/C=C/P)C(=N)Cl.[H][H] | 1.40 ± 0.02 |
| C/C(CC=P)=C(\N)Cl | 0.17 ± 0.02 |

* * *

C=C1CC(=O)C2=CC1P(Cl)N2

| product | reaction energy (eV) |
|---|---|
| C=C1C[C@@H]2C(=C=O)NP(Cl)[C@H]12 | -0.41 ± 0.03 |
| CC1=CC2C3(N=P23Cl)C(=O)C1 | -1.01 ± 0.04 |
| C=C(CC=O)C1C=C2N=P21Cl | 1.48 ± 0.03 |
| C=C1CC(=O)C2=NP(Cl)C1C2 | -0.47 ± 0.03 |

* * *

CCC1=C(C)C=CC1O

| product | reaction energy (eV) |
|---|---|
| CCC1=C(O)CC=C1C | -0.27 ± 0.02 |
| CCC1C(C)=CC=C1O | -0.15 ± 0.02 |
| CC[C@@]12O[C@@H]1CC=C2C | 0.42 ± 0.02 |
| CC[C@@H]1C(C)=C[C@H]2O[C@@H]12 | 0.57 ± 0.02 |
| CC1=CCC(O)C12CC2 | 0.29 ± 0.02 |
| CC[C@@]12O[C@@H]1C=C[C@H]2C | 0.52 ± 0.02 |

* * *

C=CC1=C=CCNC1C

| product | reaction energy (eV) |
|---|---|
| CC1NCC=C2CC=C21 | -0.96 ± 0.03 |
| C=CC#CC=C.CC=N | 0.35 ± 0.03 |
| C=CC#CCC/N=C/C | -0.49 ± 0.03 |
| C#C[C@@H](C=C)[C@@H](C)N=C | -0.08 ± 0.03 |
| CC=C=C=CC/N=C\C | 0.05 ± 0.03 |
| C=C=C(C=C)C(C)N=C | -0.26 ± 0.03 |

* * *

NC1NCC(=S)O1

| product | reaction energy (eV) |
|---|---|
| N/C=[NH+]/CC([O-])=S | 0.56 ± 0.02 |
| N=CNCC(O)=S | 0.07 ± 0.02 |
| NC(=S)CNC=O | -0.78 ± 0.02 |
| NC1NC=C(S)O1 | 0.60 ± 0.02 |